Loss of methanol: 10 computed examples (gas phase, electronic energies; closed-shell steps only; machine-learned potential)

(barrier; kcal/mol)
CONCS → C1NS1.CO: 52.5 ± 2.0
COC(C)(P)C=O → CC(=P)C=O.CO: 50.6 ± 0.5
COC1(Cl)CCC1=S → CO.S=C1CC=C1Cl: 77.3 ± 0.6
C=CC(CF)(OC)N(C)O → C=C/C(=C\F)N(C)O.CO: 77.2 ± 0.7
COC(O)(O)C#CO → CO.O=C(O)C#CO: 38.8 ± 0.3
CO[C@@H]1C[C@H](C)C1=C=O → CC1C=CC1=C=O.CO: 71.9 ± 0.4
CNCOCC(C)OC → C=CCOCNC.CO: 71.8 ± 0.6
CO[C@@](C)(CN)[C@@H](C)Br → C=C(CN)C(C)Br.CO: 68.3 ± 0.6
COC(C)(N)COC[SiH3] → CC(=N)COC[SiH3].CO: 54.0 ± 0.6
COC(C)(CN)CN=S → C/C(=C/N=S)CN.CO: 49.5 ± 2.1